Substituent effects on [R]C#N with cyclopentadiene ([4+2] cycloaddition), calculated (gas phase, no zero-point energy; relative to separate molecules; lowest routes found; ±0.02 eV)

R = fluoro: C1=CCC=C1.N#CF → FC1=N[C@H]2C=C[C@@H]1C2

R,barrier relative to R = H / eV,reaction energy / eV
fluoro,-0.44,-1.08
H,0.00,-0.13
4-pyridyl,0.00,-0.28
methoxy,0.02,-0.87
silyl,0.06,0.24
(R = H: 1.12 eV)